Isomers by computed energy, kcal/mol (gas phase, electronic energies; best shapes found; ±0.3 kcal/mol)

C=C(CC)C(C)C=O  0.0
C=C1COCC1CC  4.4
C=C(CC)C(=C)CO  10.1
C=C1COC1(C)CC  17.2
CCC1=C(CO)CC1  17.5
C=C(CO)C1(C)CC1  18.0

---

C/C=N\SB(C)C(C)C  0.0
CB1C(C)NSC1(C)C  11.5
C/C=N\[S+]1[BH-](C)C1(C)C  23.1
CC/N=[S+]\[B-](C)=C(C)C  43.2